Calculated reaction energies (gas phase, no zero-point energy; products apart; closed-shell steps only; ±0.02 eV)

reactant: CN1CCC1CON
product: CN1CCC1C=O.N
reaction energy: -1.38 eV